Calculated reactions, lowest barriers found (gas phase, electronic energies; relative to separate molecules; products apart, ions in contact; closed-shell steps only; from a machine-learned potential)

Reactions of CC[C@H](C)C#C[C@@H](O)CS

| product | barrier (eV) | reaction energy (eV) | kind |
|---|---|---|---|
| C=C.CC=C=CC(O)CS | 2.63 ± 0.03 | 1.15 ± 0.03 | loss of ethylene |
| CCC(C)C#C/C=C/S.O | 2.98 ± 0.03 | 0.41 ± 0.03 | loss of water |
| CC[C@H](C)/C=C1/O[C@H]1CS | 3.29 ± 0.03 | 0.27 ± 0.03 |  |
| CCC(C)=C=C=CCS.O | 3.32 ± 0.03 | 0.78 ± 0.03 | loss of water |
| CCC(C)C#CC=O.CS | 4.06 ± 0.03 | 0.70 ± 0.03 | loss of methanethiol |

Reactions of OC(Br)C=C=CCS

| product | barrier (eV) | reaction energy (eV) | kind |
|---|---|---|---|
| Br.O=CC=C=CCS | 1.13 ± 0.03 | 0.44 ± 0.03 | loss of hydrogen bromide |
| Br.O/C=C/C#CCS | 1.54 ± 0.02 | 0.79 ± 0.02 | loss of hydrogen bromide |
| C#CCCS.O=CBr | 1.90 ± 0.03 | 0.61 ± 0.02 |  |
| OC(Br)CC1=CCS1 | 2.53 ± 0.09 | -0.66 ± 0.02 |  |

Reactions of BrCCC1=NC1.CN(O)C=O

| product | barrier (eV) | reaction energy (eV) | kind |
|---|---|---|---|
| CN(O)C(O)N1C=C1CCBr | 2.21 ± 0.03 | 1.23 ± 0.03 | addition |
| C/N=C(/CCBr)ON(C)C=O | 2.45 ± 0.04 | -1.50 ± 0.03 |  |
| CN(O)[C@H](O)[C@]1(CCBr)C=N1 | 2.47 ± 0.03 | -0.07 ± 0.03 | addition |
| CN(O)/C(CCBr)=N/CC=O | 2.75 ± 0.03 | -1.27 ± 0.03 |  |
| C=[N+]=CCCBr.CN([O-])C=O | 2.81 ± 0.04 | 0.78 ± 0.09 |  |

Reactions of [SiH3]C1CCNC1(Cl)Cl

| product | barrier (eV) | reaction energy (eV) | kind |
|---|---|---|---|
| Cl.[SiH3]C1CCN=C1Cl | 0.62 ± 0.03 | 0.35 ± 0.02 | loss of hydrogen chloride |
| [SiH3][C@]1(Cl)NCC[C@H]1Cl | 2.29 ± 0.03 | -0.01 ± 0.02 |  |
| N=C(Cl)C([SiH3])CCCl | 2.87 ± 0.03 | 0.00 ± 0.02 |  |
| Cl.[SiH3]C1=C(Cl)NCC1 | 3.08 ± 0.02 | 0.57 ± 0.02 | loss of hydrogen chloride |
| [SiH3]C1[CH-]C[NH2+]C1(Cl)Cl | 3.63 ± 0.02 | 3.42 ± 0.02 | hydrogen shift |